Computed barriers and reaction energies (electronic energies, gas phase; products apart; closed-shell steps only; ±2 kJ/mol)

CC[C@H:1]([NH2:2])[CH2:3][Si@@H](N)O → CC/[CH:1]=[CH:3]\[SiH](N)O.[NH3:2] (loss of ammonia): broken C1-N2, C3-H4; formed N2-H4; barrier 274 kJ/mol   reaction energy +80 kJ/mol

C[CH2:1][C@@H:2](C[Si@@H](N)O)[NH2:3] → C[CH3:1].N[SiH](O)C[CH:2]=[NH:3] (loss of ethane): broken C1-C2, N3-H4; formed C1-H4; barrier 450 kJ/mol   reaction energy +85 kJ/mol